Addition: 25 computed examples (gas phase, no zero-point energy; relative to separate molecules; closed-shell steps only; from a machine-learned potential, ±3 kJ/mol)

(barrier, reaction energy; kJ/mol)
C#CPNOC.C=C(Cl)C1C=N1 → C=C(Cl)[C@@H]1N[C@@H]1C=C=PNOC: 96, -163
CC1=CCC1S.SC1=CC1Br → C[C@@]1([C@@H]2[C@@H](S)[C@@H]2Br)C=C[C@H]1S: 117, -162
CC#COCC.FC1=C(F)C1 → C=C=C(OCC)[C@@]1(F)C[C@@H]1F: 90, -274
C=C(O)SC=O.O=C(C=S)CS → CC(O)(OC(=C=S)CS)SC=O: 178, -8
NCC1=CB1.O=C=CS → NCC1=CB1C(S)C=O: 81, -131
NCC1=CB1.O=C=CS → O/C(=C\S)NCC1=CB1: 87, -98
C=C/C(C)=C\N.FCNC[SiH3] → C/C=C(/C)C(N)[SiH2]CNCF: 177, -75
CS/C(S)=N\Cl.CSC#CCF → CSC(=S)N(Cl)/C(=C/CF)SC: 85, -168
NN=C=C=O.[C-]#[N+]C(=P)C#C → [C-]#[N+]C(=P)C(=C)C(=C=O)N=N: 97, -229
FC1=CCCC1.NOC(=S)Cl → NO[C@@](S)(Cl)[C@@H]1CCC=C1F: 112, -62
C/C(Br)=C/CO.C=C=C1NNS1 → C=C(C1=NNS1)[C@@H](CO)[C@@H](C)Br: 71, -253
C/N=C(\O)Cl.OC1([SiH3])CN1 → CN[C@@](O)(Cl)O[C@@]1([SiH3])CN1: 162, -68
C=C1C[C@@H]2S[C@H]12.NC1CCC=N1 → NC1=N[C@H](C[C@H]2C[C@@H]3S[C@H]23)CC1: 136, -156
C=C1C(C)N1C.C[C@@H]1NC[C@@H]1Cl → C[C@H]1N(C)[C@@]1(C)C[C@@H]1NC[C@@H]1Cl: 332, -133
C=C(C)N(C)P.CC(Cl)=C=CN → C[C@@H](C[C@](C)(Cl)C#CN)N(C)P: 147, -53
CSCCC=O.NC(O)CC=S → CSCCCOS/C=C/C(N)O: 185, +16
CC(C)[SiH2]N.N#COC(N)=O → CC(C)[SiH](N)/N=C/OC(N)=O: 119, -207
C/C=C(\Br)NC.C=C(CO)N=N → C/C=C(\Br)N(C)C/C(CO)=N\N: 162, -95
C=C=CPC.CCCC(N)=S → C=C(CPC)SC(=N)CCC: 164, -96
C=C=C(Br)C#N.O=C1CNNS1 → C=C=C(Br)C(=N)N1CC(=O)SN1: 221, -53
N#CF.OC1(Br)CC1 → N=C(F)OC1(Br)CC1: 185, -132
CC1SC=C1F.N=B/N=C(/Cl)Br → NB(CC1SC=C1F)/N=C(/Cl)Br: 191, -184
C=CP(F)C=O.Cc1ccns1 → C=CP(F)COC1C=NSC1=C: 204, +78
C=CONC.CC1=C(O)CC1 → C=C1CC[C@@]1(O)[C@@H](C)ONC: 157, -100
C=CONC.CC1=C(O)CC1 → CNO[C@@H](C)[C@]1(C)CCC1=O: 92, -168